Isomers, calculated energies in kJ/mol (gas phase, electronic energies; best shapes found; machine-learned potential)

isomer,energy
CC1(C)COC(SN)C1,0
CC(C)(CO)C(N)C=S,28 ± 3
CCC(C)(O)/C=C/SN,41 ± 3
CC(C)(/C=C/SN)CO,51 ± 3
CC(C)(CO)CC=S=N,104 ± 3

---

isomer,energy
C=C1SC=C(C=S)C1=N,0
C=CS/C=C(\C#N)C=S,57 ± 3
CC1=C([NH-])C(=C=S)C=[S+]1,121 ± 9
C=C1SC=C2C1=NC2S,157 ± 3
C=C1NC1=C(C=S)C=S,231 ± 3

---

isomer,energy
NCSSC(=S)C1=NOCO1,0
NCSC(=S=S)C1=NOCO1,38 ± 3
NSCSC(=S)C1=NOCO1,44 ± 3
NCSSC1=C(N=O)OCS1,80 ± 3
NCSS/C([S-])=C1\NOC=[O+]1,223 ± 9

---

isomer,energy
CC(N)/C(N)=C(/C=S)N=O,0
N=CC/C(N)=C(/CS)N=O,31 ± 3
N[C@@H]1C[C@]1(N)/C(=C\S)N=O,115 ± 3

---

isomer,energy
C=C1CNNC(CO)N1,0
C1NN[C@@H]2COC[C@@H]1N2,229 ± 3
[NH-]NCC1COCC=[NH+]1,239 ± 9
[CH-]1OC[C@H]2NNC[C@H]1[NH2+]2,522 ± 3

---

isomer,energy
CSC(=S)CC(C)C,0
CC(C)C(C)C(=S)S,11 ± 2
CS/C(=C\S)C(C)C,49 ± 2
CS/C(S)=C\C(C)C,52 ± 2
C[SH+]/C([S-])=C\C(C)C,197 ± 2

---

isomer,energy
C=CC1=NC=CC1,0
C=C=C1CCC=N1,78 ± 2
C#CC1=NCCC1,82 ± 2
C=C=C=N/C=C\C,182 ± 2
C=C/N=C1\CC1=C,220 ± 2
C=C1C2=NC1CC2,405 ± 9

---

isomer,energy
CB(C)CN,0
C=[NH+][BH-](C)C,28 ± 2
C=[B-](C)C[NH3+],163 ± 1

---

isomer,energy
O=C=CCC(=O)Cl,0
C#CCOC(=O)Cl,99 ± 2
C=C=COC(=O)Cl,101 ± 2
O=C(Cl)OC1=CC1,191 ± 2
C=C[C]OC(=O)Cl,278 ± 2

---

isomer,energy
C=C(Cl)S/C(C)=C/CO,0
C=C(Cl)S[C@@H](C)[C@@H]1CO1,49 ± 3
C/C(Cl)=[S+]\[C-](C)/C=C\O,98 ± 3